Calculated relative energies of isomers, kcal/mol (gas phase, electronic energies; best shapes found; machine-learned potential, ±0.4 kcal/mol)

| isomer | energy |
|---|---|
| C=CC(F)N[SiH3] | 0.0 |
| FC/C=C/N[SiH3] | 1.4 |
| FCC/C=N/[SiH3] | 3.4 |
| F/C=C/CN[SiH3] | 8.5 |
| N=CC(F)C[SiH3] | 13.0 |
| F[C@@H]1C[C@H]1N[SiH3] | 15.2 |

| isomer | energy |
|---|---|
| CC(C=O)CN | 0.0 |
| CO/C=C/CN | 19.5 |
| NCC1COC1 | 24.1 |
| COCC1CN1 | 33.4 |
| CO/C=[C-]/C[NH3+] | 91.7 |